Calculated reactions, lowest barriers found (gas phase, no zero-point energy; reactants and products apart; from a machine-learned potential, ±3 kJ/mol)

reaction, barrier, reaction energy (kJ/mol)
CCO.COC(=O)CBr>>CCOC(O)(CBr)OC  163  -12
CCO.COC(=O)CBr>>CCOC(=O)CBr.CO  164  0
CCO.COC(=O)CBr>>CO.O=C(CBr)CCO  333  42
CCO.COC(=O)CBr>>COC(O)(CBr)CCO  346  3